Computed activation energies (electronic energies, gas phase; closed-shell steps only; ±0.7 kcal/mol)

product, barrier (kcal/mol)

S=C1CC=C1S
S=C1[C@H]2C[C@@]12S	24.4
C=CC(S)=C=S	31.4  (ring opening)
S=C1CCC1=S	60.3
SC1=CC=C1S	83.1  ([1,3] hydrogen shift)

C/N=C/C(CN)(OC)[SiH2]C
C/N=C/C(C)(CN)[SiH2]OC	61.6
CN=C=C(CN)OC.C[SiH3]	66.9
C/N=C/N.C=C(OC)[SiH2]C	66.9
C/N=C/C(CN)=[SiH]\C.CO	73.3  (loss of methanol)
CN=C=C(CN)[SiH2]C.CO	75.6  (loss of methanol)